Reactions found by calculation (gas phase, no zero-point energy; reactants and products apart; closed-shell steps only; machine-learned potential, ±0.6 kcal/mol)

reactant: CC(C)[NH:1]C=O.C[C:2](CCl)=[NH:3]
product: CC(C)[N:1](C=O)[C:2](C)(CCl)[NH2:3]
bonds: broken N1–H4; formed N1–C2, H4–N3
reaction energy: -8.7 kcal/mol
barrier: 42.7 kcal/mol

reactant: CC(C)[NH:1]C=O.N=[C:3](CCl)[CH3:2]
product: CC(C)[N:1](C=O)[C:3](=N)CCl.[CH4:2]
bonds: broken N1–H4, C2–C3; formed N1–C3, H4–C2
reaction energy: 1.2 kcal/mol
barrier: 102.1 kcal/mol


reactant: CNC(C)(C)[CH2:1][CH2:2][F:3]
product: CNC(C)(C)[CH:1]=[CH2:2].[FH:3]
bonds: broken C1–H4, C2–F3; formed F3–H4
reaction energy: 12.7 kcal/mol
barrier: 62.3 kcal/mol

reactant: C[NH:1][C:2](C)(C)[CH2:3]CF
product: C[C:2](C)=[CH:3]CF.C[NH2:1]
bonds: broken N1–C2, C3–H4; formed N1–H4
reaction energy: 18.5 kcal/mol
barrier: 62.4 kcal/mol

reactant: CC(C)(C[CH2:2][F:3])N[CH3:1]
product: CC1(C)C[CH2:2][CH2:1]N1.[FH:3]
bonds: broken C1–H4, C2–F3; formed C1–C2, F3–H4
reaction energy: -6.5 kcal/mol
barrier: 87.0 kcal/mol

reactant: C[NH:1][C:2](C)(C)[CH2:3]CF
product: C[N:1]=[C:2](C)C.FC[CH3:3]
bonds: broken N1–H4, C2–C3; formed C3–H4
reaction energy: 13.4 kcal/mol
barrier: 98.4 kcal/mol

reactant: C[NH:1][C:2](C)(CCF)[CH3:3]
product: C/[N:1]=[C:2](/C)CCF.[CH4:3]
bonds: broken N1–H4, C2–C3; formed C3–H4
reaction energy: 13.2 kcal/mol
barrier: 103.3 kcal/mol

reactant: C[NH:1][C:2](C)(CCF)[CH3:3]
product: C[NH:1][CH2:3][CH:2](C)CCF
bonds: broken N1–C2, C3–H4; formed N1–C3, C2–H4
reaction energy: 2.6 kcal/mol
barrier: 118.5 kcal/mol


reactant: C#C[CH2:2]/C=C\C=[N:1]\C(=C)C
product: C#C/[CH:2]=C/C=C\[NH:1]C(=C)C
bonds: broken C2–H3; formed N1–H3
reaction energy: -5.1 kcal/mol
barrier: 27.5 kcal/mol